Calculated relative energies of isomers, kcal/mol (gas phase, no zero-point energy; best shapes found; ±0.6 kcal/mol)

isomer,energy
Cc1cccc(O)c1N,0.0
CC1=C(N)C(=O)CC=C1,14.5
CC1=CCC=C(O)C1=N,18.6
N[C@]12C[C@H]1C=CC=C2O,37.9
CC1=CC=CC([O-])C1=[NH2+],56.5

isomer,energy
OC1(Cl)C=CCSC1,0.0
OCC1(Cl)C=CCS1,1.7
Cl[C@]12CSCC[C@H]1O2,11.4
O[C@]12CSC[C@H]1[C@H]2Cl,14.1
C=CCC(O)(Cl)C=S,16.5

isomer,energy
CB(F)c1cn[nH]c1,0.0
CB1C=NNC=C1F,52.1
C[b-]1c[nH+]ncc1F,52.6
C/[B-](C#[NH+])=C(\F)C=N,83.1
C[B-]1=C(F)CN=[N+]=C1,107.1
C[B-]1=C=[NH+]NC=C1F,110.1

isomer,energy
C/C(F)=C/C(=N)CCl,0.0
C=C(N)/C(Cl)=C(\C)F,5.9
CC(F)=C=C(N)CCl,19.3
C=C(F)/[C-]=C(\[NH3+])CCl,67.3
CC1(F)[C-]=C(CCl)[NH2+]1,70.8

isomer,energy
CC(C)/C=C(\[O-])C(O)C(F)(F)F,0.0
CC(C)CC(=O)C([O-])C(F)(F)F,6.9
CC(C)C/C([O-])=C(\O)C(F)(F)F,9.7
C=C([O-])C(OC(C)C)C(F)(F)F,18.9
CC(C)CC(=O)O[CH-]C(F)(F)F,20.8
CC(C)COC([C-]=O)C(F)(F)F,51.4

isomer,energy
C=C1C(=O)COC1Br,0.0
C=C1C(O)=COC1Br,10.6
O=C1CO[C@H]2C[C@@]12Br,14.2
C=C=COCC(=O)Br,29.9